Calculated reactions, lowest barriers found (gas phase, no zero-point energy; relative to separate molecules; from a machine-learned potential, ±0.03 eV)

product, reaction energy, barrier (eV)

Reactions of FCNP.NCC1C=C1Br
NC[C@@H]1C[C@@]1(Br)PNCF	-2.49	0.91